Isomers by computed energy, kcal/mol (electronic energies, gas phase; best shapes found; from a machine-learned potential, ±0.6 kcal/mol)

isomer,energy
C#CC(C)O[N+](=O)[O-],0.0
CC=C=CO[N+](=O)[O-],1.7
CC(ON=O)C1=CO1,21.8